Calculated reactions (electronic energies, gas phase; relative to separate molecules)

reaction, barrier (kcal/mol)
C=COC(C)C.OC1N[SiH2]1 >> CC(C)O[C@H](C)O[C@@H]1N[SiH2]1  41.4 ± 0.7
C=COC(C)C.OC1N[SiH2]1 >> CC(C)O[C@H](C)N1[SiH2][C@@H]1O  52.0 ± 0.7
CCN1NC1(S)C(=O)F >> CC[N+](=N)/C(S)=C(/[O-])F  33.8 ± 0.6
CCN1NC1(S)C(=O)F >> CCN(N)C(=S)C(=O)F  36.5 ± 0.6
CCN1NC1(S)C(=O)F >> CC/N=[NH+]/C(S)=C(/[O-])F  37.7 ± 2.1
CCN1NC1(S)C(=O)F >> CCNNC(=S)C(=O)F  39.8 ± 0.6
CCN1NC1(S)C(=O)F >> CCN1N[C@]12S[C@]2(O)F  45.0 ± 0.6
CSC1=C(O)C1.N=CC(F)=C=O >> CSC1(C(=O)/C(F)=C\N)CC1=O  -8.4 ± 0.8